Substituent effects on [R]CC(=O)OC(C)CC, calculated (electronic energies, gas phase; products apart; closed-shell steps only; lowest routes found; ±0.5 kcal/mol)

R = chloromethyl: CCC(C)OC(=O)CCCl → C/C=C\C.O=C(O)CCCl

barrier relative to R = H, reaction energy (kcal/mol)
R = chloro, -1.9, 18.7
R = chloromethyl, 0.0, 18.3
R = H, 0.0, 17.8
R = 2-hydroxyethyl, 1.6, 16.1
R = isopropyl, 1.7, 17.9
R = dihydroxyboryl, 5.7, 18.4
(R = H: 52.5 kcal/mol)